Loss of chloride, calculated barrier and reaction energy (gas phase, electronic energies; relative to separate molecules; products in contact; closed-shell steps only; ±2 kJ/mol)

(barrier, reaction energy; kJ/mol)
CN(C)CC(Cl)C(F)F>>C[N+]1(C)CC1C(F)F.[Cl-]  169  161
ClC12COC=C=C1CO2>>C1=CC2=C(C=[O+]1)OC2.[Cl-]  215  -23
C#CC(Cl)CSC>>C#CC1C[S+]1C.[Cl-]  197  157
C=CCC(Cl)CN(C)C>>CC1CC=C[N+]1(C)C.[Cl-]  248  37
CN(C)C(Cl)CCCO>>C[NH+](C)/C=C/CCO.[Cl-]  305  126
CC(O)Cl.NN>>CC=O.N[NH3+].[Cl-]  3  -42
CC(O)Cl.NO>>CC=O.[Cl-].[NH3+]O  30  -24
C#CCC(C)Cl.NN>>C#C/C=C/C.N[NH3+].[Cl-]  204  9
CC(O)Cl.CN>>CC=O.C[NH3+].[Cl-]  -3  -45